Computed reactant, transition state and product (gas phase, no zero-point energy; ±0.6 kcal/mol)

CO[C@@H](F)C[C@@H](Br)NO → Br.COC(F)C/C=N\O (loss of hydrogen bromide)

Reactant (Å):
C 0.986 -0.492 -3.028
O 0.999 -0.691 -1.621
C -0.034 -0.059 -0.978
F -1.241 -0.632 -1.348
C 0.181 -0.199 0.507
C -0.902 0.467 1.338
Br -2.405 -0.790 1.664
N -0.382 1.008 2.550
O 0.180 -0.043 3.337
H 0.103 -0.944 -3.476
H 1.880 -0.968 -3.416
H 1.009 0.575 -3.264
H -0.108 0.991 -1.290
H 0.280 -1.250 0.760
H 1.126 0.297 0.737
H -1.379 1.291 0.810
H -1.150 1.360 3.112
H 1.074 0.267 3.498

Transition state (Å), 24.5 kcal/mol above it:
C 1.078 -0.547 -3.077
O 1.032 -0.764 -1.670
C 0.159 0.063 -1.026
F -1.141 -0.187 -1.427
C 0.271 -0.224 0.455
C -0.760 0.480 1.246
Br -3.006 -0.891 2.256
N -0.566 0.851 2.469
O 0.528 0.353 3.144
H 0.138 -0.840 -3.540
H 1.884 -1.165 -3.457
H 1.284 0.502 -3.296
H 0.342 1.115 -1.276
H 0.104 -1.294 0.605
H 1.269 0.010 0.817
H -1.711 0.776 0.832
H -1.422 0.937 3.029
H 0.735 1.019 3.810

Product (Å), at -0.7 kcal/mol:
C 1.762 -0.004 -3.053
O 1.526 -0.456 -1.725
C 0.338 -0.019 -1.210
F -0.725 -0.620 -1.886
C 0.264 -0.412 0.243
C -1.041 -0.023 0.853
Br -2.899 0.953 4.742
N -1.256 0.123 2.102
O -0.127 -0.135 2.872
H 1.040 -0.435 -3.743
H 2.762 -0.327 -3.317
H 1.707 1.086 -3.097
H 0.204 1.056 -1.372
H 0.400 -1.493 0.306
H 1.084 0.050 0.788
H -1.908 0.151 0.230
H -2.474 0.657 3.389
H -0.435 0.040 3.771

Changing bonds at start, saddle and product (Å; atoms numbered as listed): C6–Br7 1.99, 2.82, 4.42; N8–H17 1.01, 1.03, 1.85; Br7–H17 2.88, 2.54, 1.45